Calculated relative energies of isomers, kJ/mol (gas phase, electronic energies; best shapes found)

isomer,energy
CCC(C)C/C=C(\C)Br,0
C[C@H]1[C@@H]([C@@H](C)Br)C[C@@H]1C,1 ± 3
C=C[C@H](CCC)[C@@H](C)Br,2 ± 3

isomer,energy
CC1=C(O)C(=O)CO1,0
Cc1occ(O)c1O,42 ± 1
CC1OCC(=O)C1=O,46 ± 1
CC(=O)/C(O)=C1\CO1,169 ± 1

isomer,energy
C=CC(C)C(=N)N,0
C/C=C/C=C(N)N,13 ± 2
C/C=C\C=C(N)N,15 ± 2
CC1C=CC1(N)N,89 ± 2
C[C@H]1C[C@H]2N[C@@]12N,126 ± 2
CC1=C[CH-]C1(N)[NH3+],357 ± 2

isomer,energy
C[C@H]1[C@H](F)S[C@H](O)N1C,0
C=N[C@@H](C)[C@H](F)SCO,70 ± 3
C[C@H]1[C@H](F)SCON1C,163 ± 3
C/C(=C\F)N(C)OCS,249 ± 3

isomer,energy
CO[C@H](C)[C@H](O)C(=O)O,0
COC(C)C(=O)C(O)O,65 ± 2
CO/C(C)=C(\O)C(O)O,96 ± 2
CO[C@H](C)[C@]1(O)O[C@H]1O,123 ± 2

isomer,energy
C=C[SiH](N)NC,0
CN1NCC[SiH2]1,184 ± 2
C=C[SiH2]N(C)N,230 ± 2
CC1NN(C)[SiH2]1,261 ± 2